Loss of ethane, calculated (electronic energies, gas phase; products apart, ions in contact; closed-shell steps only)

(barrier, reaction energy; kJ/mol)
CC/C=[O+]/C(C)(C)C | CC.C[C+](C)CC=O | 312 ± 1 | 144 ± 1
CC[C@@](S)(NO)[C@@H](N)CO | CC.NC(CO)C(=S)NO | 333 ± 3 | -2 ± 3
CC[C@@H](C)[C@@H](C)BCBr | C/C=C(/C)BCBr.CC | 355 ± 3 | 61 ± 3
CCC(O)(CC)P(C)CF | CC.CCC(=O)P(C)CF | 369 ± 3 | 45 ± 3
CCC(C)(N)N | CC.CC(=N)N | 377 ± 2 | 31 ± 2
CCC(O)COCP | CC.O=CCOCP | 381 ± 2 | 74 ± 2
CCC(N)(CN)CS | CC.N=C(CN)CS | 413 ± 2 | 67 ± 2
CCC(C)(CSS)NC | C/N=C(\C)CSS.CC | 420 ± 3 | 57 ± 3
CCSSC(=N)CC | CC.CCSSC#N | 435 ± 2 | 73 ± 2